Loss of methanol, calculated (gas phase, electronic energies; products apart; closed-shell steps only)

(reaction energy; kcal/mol)
CO[C@H](O)[C@@H]1CC1=N → CO.N=C1CC1C=O: 13.8 ± 0.6
C=C(OC)C(O)OC → C=C(C=O)OC.CO: 12.9 ± 0.3
CCC(C=O)(OC)PC → CC/C(C=O)=P/C.CO: 13.3 ± 0.6
COC(N)C(C)(C)Cl → CC(C)(Cl)C=N.CO: 17.7 ± 0.6
COC1(C)CCC(=O)C1 → CC1=CC(=O)CC1.CO: 10.6 ± 0.4
CCS[C@](C)(Cl)[C@H](N)OC → CCSC(C)(Cl)C=N.CO: 15.7 ± 0.7
C=C(C(=O)OC)C(O)Br → C=C1C(=O)OC1Br.CO: 34.4 ± 0.6
COC1(C)CCC(=O)C1 → C=C1CCC(=O)C1.CO: 20.1 ± 0.4
COCCCC(O)Br → BrC1CCCO1.CO: 6.7 ± 0.6
CCC(C)(OC)C(N)=O → C/C=C(/C)C(N)=O.CO: 19.8 ± 0.6
COC=C=CC(C)N → C#C/C=C(\C)N.CO: 7.8 ± 0.6
COC(C)(F)S/C=C\N → C=C(F)S/C=C\N.CO: 28.1 ± 0.6